Substituent effects on [R]c1ccco1 with hydrogen bromide (addition), calculated (gas phase, electronic energies; relative to separate molecules; lowest routes found; ±0.6 kcal/mol)

R = oxiranyl: Br.c1coc(C2CO2)c1 → Br[C@H]1CC=C([C@@H]2CO2)O1

barrier, reaction energy (kcal/mol)
R = tert-butyl, 28, -6
R = trimethylsilyl, 29, -4
R = ethyl, 29, -5
R = cyclobutyl, 29, -5
R = isopropyl, 29, -6
R = dimethylamino, 29, -8
R = methoxymethyl, 29, -5
R = methyl, 30, -5
R = dimethylphosphino, 31, -4
R = 2-hydroxyethyl, 31, -5
R = hydroxymethyl, 31, -5
R = oxiranyl, 31, -4
R = silyl, 31, -3
R = 4-chlorophenyl, 32, -4
R = hydroxy, 33, -7
R = mercapto, 33, -5
R = ethynyl, 33, -3
R = 4-cyanophenyl, 33, -4
R = chloromethyl, 33, -4
R = fluoromethyl, 34, -4
R = fluoro, 35, -6
R = carbamoyl, 37, -3